Computed reactions, easiest found (gas phase, no zero-point energy; products in contact)

reaction, reaction energy, barrier (kJ/mol)
C=CC([O-])(C=C)c1ccncc1>>C=CC(O)(C=C)C1=C=C[N-]C=C1,71 ± 4,83 ± 4
C=CC([O-])(C=C)c1ccncc1>>[CH-]=CC(O)(C=C)c1ccncc1,90 ± 4,98 ± 4
C=CC([O-])(C=C)c1ccncc1>>C=COC(C=C)=C1C=C[N-]C=C1,-3 ± 4,137 ± 4
C=CC([O-])(C=C)c1ccncc1>>C=[C-]C(O)(C=C)c1ccncc1,98 ± 4,157 ± 4
C=CC([O-])(C=C)C(C)=O>>C=C[C-](C=C)OC(C)=O,-24 ± 2,39 ± 2
C=CC([O-])(C=C)C(C)=O>>C=CC1(C=C)OC1(C)[O-],46 ± 2,49 ± 2
C=CC([O-])(C=C)C(C)=O>>C=CC(O)(C=C)C(=C)[O-],-25 ± 2,73 ± 2
C=CC([O-])(C=C)C(C)=O>>C=CC(=O)C(C)([O-])C=C,-4 ± 2,81 ± 2
C=CC([O-])(C=C)C(C)=O>>[CH-]=CC(O)(C=C)C(C)=O,82 ± 2,87 ± 2
C=CC([O-])(C=C)C(C)=O>>C=[C-]C(O)(C=C)C(C)=O,102 ± 2,172 ± 2
C=CC([O-])(C=C)c1ccco1>>[CH-]=CC(O)(C=C)c1ccco1,90 ± 2,93 ± 2
C=CC([O-])(C=C)c1ccco1>>C=CC(O)(C=C)c1[c-]cco1,79 ± 2,111 ± 2
C=CC([O-])(C=C)c1ccco1>>C=[C-]C(O)(C=C)c1ccco1,101 ± 2,159 ± 2
C=CC([O-])(C=C)c1ccco1>>[CH-]=COC1=COC1(C=C)C=C,327 ± 2,379 ± 2
C=CC([O-])(C=C)c1ccc(C#N)cc1>>C=CC(O)(C=C)c1[c-]cc(C#N)cc1,62 ± 4,75 ± 4
C=CC([O-])(C=C)c1ccc(C#N)cc1>>[CH-]=CC(O)(C=C)c1ccc(C#N)cc1,93 ± 4,96 ± 4
C=CC([O-])(C=C)c1ccc(C#N)cc1>>C=[C-]C(O)(C=C)c1ccc(C#N)cc1,103 ± 4,162 ± 4
C=CC([O-])(C=C)c1ccccc1>>C=CC(O)(C=C)c1[c-]cccc1,76 ± 2,81 ± 2
C=CC([O-])(C=C)c1ccccc1>>[CH-]=CC(O)(C=C)c1ccccc1,89 ± 2,95 ± 2
C=CC([O-])(C=C)c1ccccc1>>C=[C-]C(O)(C=C)c1ccccc1,100 ± 2,161 ± 2
C=CC([O-])(C=C)c1ccccc1>>C=CC1(c2ccccc2)[CH-]CO1,176 ± 2,225 ± 2
C=CC([O-])(C=C)c1ccccc1>>C=CC(O)(C=C)c1cc[c-]cc1,139 ± 2,459 ± 2
C=CC([O-])C=C>>[CH-]=CC(O)C=C,74 ± 1,83 ± 1
C=CC([O-])C=C>>C=[C-]C(O)C=C,85 ± 1,153 ± 1
C=CC([O-])C=C>>C=C[C-](O)C=C,-21 ± 1,165 ± 1
C=CC([O-])C=C>>C#C.C=C[CH-]O,218 ± 1,229 ± 1
C=CC([O-])C=C>>[O-][C@@H]1[C@@H]2CC[C@H]12,56 ± 1,250 ± 1
C=CC([O-])(C=C)c1ccc(C(F)(F)F)cc1>>C=CC(O)(C=C)c1[c-]cc(C(F)(F)F)cc1,68 ± 5,75 ± 5
C=CC([O-])(C=C)c1ccc(C(F)(F)F)cc1>>[CH-]=CC(O)(C=C)c1ccc(C(F)(F)F)cc1,93 ± 5,95 ± 5
C=CC([O-])(C=C)c1ccc(C(F)(F)F)cc1>>C=[C-]C(O)(C=C)c1ccc(C(F)(F)F)cc1,102 ± 5,160 ± 5
C=CC([O-])(C=C)C(C)C>>[CH-]=CC(O)(C=C)C(C)C,79 ± 2,89 ± 2
C=CC([O-])(C=C)C(C)C>>C=[C-]C(O)(C=C)C(C)C,88 ± 2,151 ± 2
C=CC([O-])(C=C)C(C)C>>C=CC(O)(C=C)[C-](C)C,123 ± 2,174 ± 2
C=CC([O-])(F)C=C>>C=CC(=O)C=C.[F-],-33 ± 2,15 ± 2
C=CC([O-])(F)C=C>>[CH-]=CC(O)(F)C=C,112 ± 2,115 ± 2
C=CC([O-])(F)C=C>>[O-]C1=CCCC1F,-72 ± 2,146 ± 2
C=CC([O-])(F)C=C>>C=CC([CH2-])C(=O)F,88 ± 2,169 ± 2
C=CC([O-])(F)C=C>>C=[C-]C(O)(F)C=C,131 ± 2,184 ± 2
C=CC([O-])(C=C)C1CO1>>C=CC1(C=C)OC1C[O-],21 ± 2,68 ± 2
C=CC([O-])(C=C)C1CO1>>[CH-]=C[C@](O)(C=C)[C@@H]1CO1,102 ± 2,105 ± 2
C=CC([O-])(C=C)C1CO1>>C=CC(O)(C=C)C1[CH-]O1,104 ± 2,108 ± 2
C=CC([O-])(C=C)C1CO1>>C=CC1(C=C)OCC1[O-],-19 ± 2,135 ± 2
C=CC([O-])(C=C)C1CO1>>C=[C-][C@](O)(C=C)[C@@H]1CO1,99 ± 2,163 ± 2
C=CC([O-])(C=C)C1CO1>>C=CC(O)(C=C)[C-]1CO1,112 ± 2,177 ± 2
C=CC([O-])(C=C)C1CO1>>C=CC(=O)C=C.C=C[O-],-110 ± 2,213 ± 9
C=CC([O-])(C=C)c1ccc(OC)cc1>>C=CC(O)(C=C)c1[c-]cc(OC)cc1,70 ± 2,77 ± 2
C=CC([O-])(C=C)c1ccc(OC)cc1>>[CH-]=CC(O)(C=C)c1ccc(OC)cc1,90 ± 2,97 ± 2
C=CC([O-])(C=C)c1ccc(OC)cc1>>C=[C-]C(O)(C=C)c1ccc(OC)cc1,103 ± 2,160 ± 2
C=CC([O-])(C=C)c1ccc(OC)cc1>>C=CC1(c2ccc(OC)cc2)[CH-]CO1,175 ± 2,231 ± 2
C=CC([O-])(C=C)C(=O)OC>>[CH-]=CC(O)(C=C)C(=O)OC,83 ± 2,87 ± 2
C=CC([O-])(C=C)C(=O)OC>>C=[C-]C(O)(C=C)C(=O)OC,85 ± 2,151 ± 2
C=CC([O-])(C=C)C(=O)OC>>C=CC(=O)C=C.O=C=O.[CH3-],123 ± 9,175 ± 3
C=CC([O-])(C=C)C(=O)OC>>C#C.C/C=C(/[O-])C(=O)OC,53 ± 2,217 ± 2